Calculated reaction path (gas phase, electronic energies; ±1.4 kcal/mol)

C=C(C)C(=N)C(=C)SC → C/[S+]=C1/CCC(C)=C1[NH-] (ring closure (ring of 5))

Start (Å)
C -0.542 -1.956 0.072
C -1.153 -0.765 0.038
C -2.610 -0.608 0.353
C -0.409 0.489 -0.234
N -0.941 1.592 0.141
C 0.914 0.440 -0.935
C 1.125 -0.316 -2.019
S 2.137 1.617 -0.455
C 2.226 1.302 1.322
H 0.513 -2.065 -0.125
H -1.101 -2.847 0.321
H -2.744 0.046 1.212
H -3.062 -1.576 0.558
H -3.132 -0.137 -0.479
H -0.313 2.366 -0.082
H 0.341 -0.952 -2.407
H 2.068 -0.282 -2.544
H 1.251 1.426 1.786
H 2.914 2.038 1.728
H 2.609 0.303 1.514

Saddle point (Å), 40.0 kcal/mol above the start
C -0.285 -1.821 -0.367
C -1.085 -0.741 0.048
C -2.548 -0.828 0.293
C -0.441 0.558 0.044
N -0.931 1.607 0.624
C 0.774 0.389 -0.756
C 0.772 -0.724 -1.626
S 2.159 1.401 -0.637
C 2.289 1.704 1.143
H 0.643 -2.065 0.131
H -0.801 -2.699 -0.749
H -2.751 -0.595 1.340
H -2.939 -1.820 0.074
H -3.077 -0.071 -0.289
H -0.404 2.432 0.345
H -0.001 -0.834 -2.373
H 1.741 -1.106 -1.940
H 1.302 1.838 1.578
H 2.872 2.613 1.263
H 2.800 0.874 1.620

Product (Å), +22.3 kcal/mol from the start
C -0.383 -1.737 -0.858
C -1.075 -0.763 0.018
C -2.356 -1.016 0.708
C -0.453 0.523 0.050
N -0.987 1.564 0.623
C 0.796 0.311 -0.665
C 0.791 -0.951 -1.461
S 2.114 1.395 -0.737
C 2.200 2.029 0.958
H -0.006 -2.590 -0.287
H -1.069 -2.149 -1.605
H -2.295 -0.668 1.740
H -2.646 -2.063 0.676
H -3.138 -0.408 0.244
H -0.448 2.400 0.417
H 0.617 -0.757 -2.524
H 1.741 -1.478 -1.384
H 1.209 2.092 1.398
H 2.656 3.014 0.911
H 2.821 1.361 1.546

Bond lengths, start to saddle to product (Å; atoms in order): C1–C7 3.14, 1.98, 1.54